Calculated relative energies of isomers, kcal/mol (gas phase, electronic energies; best shapes found; ±0.7 kcal/mol)

C=C/C=C/C(=O)SCC(C)=O < C=C/C=C\C(=O)SCC(C)=O < C=C/C=C/C(=O)SCC(=C)O < CC1(O)CS/C(=C2\C=CC2)O1 < C=CC=C=C1OC(C)(O)CS1 < C=CC=C=C(O)SCC(C)=O < CC1(O)CSC/C=C\C#CO1 < C=CC=C=C(O)SCC(=C)O < CC1(O)CSC/C=C/C#CO1
0, 2, 10, 23, 29, 35, 42, 47, 73

---

CNC(=N)C(F)(Cl)SC < C/N=C(/N)C(C)(F)SCl < C/N=C(/N)C(F)(Cl)SC
0, 4, 6

---

C[C@@H]1CN2C[C@]2(CBr)C1 < C=C(C)/C=C(\CN)CBr < C=C(C)C/C(=C/Br)CN < C=C(C)CC1(CBr)CN1
0, 1, 3, 10

---

CN1[C]C(O)NCCO1 < C[N+](=C=C[O-])OCCN < CN(C#CO)OCCN < CN(C#C[O-])OCC[NH3+]
0, 7, 20, 26